Loss of ethylene, calculated (electronic energies, gas phase; products apart; closed-shell steps only; ±0.6 kcal/mol)

reaction energy, barrier in kcal/mol
C#CC(N)(C=O)CC → C=C.C=C=C(N)C=O: 17.9, 52.4
CCC(C)(C=O)B(O)O → C/C(=C\O)B(O)O.C=C: 29.2, 59.9
CCC(=C=C=O)SNN → C=C.NNSC#CC=O: 40.9, 64.2
CCNC(=O)OCN → C=C.N=C(O)OCN: 39.1, 67.9
CCOCN=C=O → C=C.O=C=NCO: 18.9, 72.0
C/C=C(/CC)C(=O)CN → C=C.CC=C=C(O)CN: 50.5, 73.3